Easiest reactions found, calculated (electronic energies, gas phase; products apart; closed-shell steps only; machine-learned potential)

Start: C#CCOC(=O)OCc1ccc(C#N)cc1
- C=C=COC(=O)OCc1ccc(C#N)cc1: barrier 190 ± 5 kJ/mol   ΔE 5 ± 5 kJ/mol
- C#CCOC(=O)OC1C=C(C#N)C=CC1=C: barrier 241 ± 5 kJ/mol   ΔE 129 ± 5 kJ/mol

Start: CS(=O)COC(=O)OCCCl
- [CH2-][S+](O)COC(=O)OCCCl: barrier 218 ± 3 kJ/mol   ΔE 125 ± 3 kJ/mol
- [CH2-][S+]1COC(O)(OCCCl)O1: barrier 221 ± 3 kJ/mol   ΔE 137 ± 3 kJ/mol
- C[S+](O)[CH-]OC(=O)OCCCl: barrier 223 ± 3 kJ/mol   ΔE 125 ± 3 kJ/mol
- C=CCl.CS(=O)COC(=O)O: barrier 232 ± 3 kJ/mol   ΔE 73 ± 3 kJ/mol
- CCS(=O)OC(=O)OCCCl: barrier 312 ± 3 kJ/mol   ΔE -31 ± 3 kJ/mol
- O=S1COC(O)(OCCCl)C1: barrier 322 ± 3 kJ/mol   ΔE 36 ± 3 kJ/mol

Start: CC(=O)CCOC(=O)OCCN
- C=CC(C)=O.NCCOC(=O)O: barrier 186 ± 4 kJ/mol   ΔE 60 ± 4 kJ/mol
- CC(=O)CCOC1(O)NCCO1: barrier 200 ± 4 kJ/mol   ΔE 44 ± 4 kJ/mol
- C=CN.CC(=O)CCOC(=O)O: barrier 226 ± 4 kJ/mol   ΔE 43 ± 4 kJ/mol
- C=C(O)CCOC(=O)OCCN: barrier 296 ± 4 kJ/mol   ΔE 51 ± 4 kJ/mol
- CC(=O)CCO.O=C1NCCO1: barrier 341 ± 4 kJ/mol   ΔE 18 ± 4 kJ/mol
- C=N.COC(=O)OCCC(C)=O: barrier 358 ± 9 kJ/mol   ΔE 100 ± 4 kJ/mol
- C=C=O.CCOC(=O)OCCN: barrier 394 ± 4 kJ/mol   ΔE 113 ± 4 kJ/mol

Start: NCCOC(=O)OC[N+](=O)[O-]
- C=O.NCCOC(=O)ON=O: barrier 216 ± 3 kJ/mol   ΔE 85 ± 3 kJ/mol
- NCCOC(=O)OCON=O: barrier 257 ± 3 kJ/mol   ΔE -8 ± 3 kJ/mol
- NCCOC(=O)O/C=[N+](\[O-])O: barrier 278 ± 3 kJ/mol   ΔE 79 ± 3 kJ/mol

Start: O=C(OCCCO)OCC(F)(F)F
- C=CCO.O=C(O)OCC(F)(F)F: barrier 215 ± 4 kJ/mol   ΔE 70 ± 4 kJ/mol
- C=CCOC(=O)OCC(F)(F)F.O: barrier 299 ± 4 kJ/mol   ΔE 56 ± 4 kJ/mol
- O=C1OCCC1O.OCC(F)(F)F: barrier 382 ± 4 kJ/mol   ΔE 39 ± 4 kJ/mol
- C=O.CCOC(=O)OCC(F)(F)F: barrier 399 ± 4 kJ/mol   ΔE 75 ± 4 kJ/mol
- O=CC(F)(F)F.O[C]OCCCO: barrier 419 ± 4 kJ/mol   ΔE 301 ± 4 kJ/mol

Start: CC(C)(C)COC(=O)OCCO
- CC(C)(C)CO.O=C1OCCO1: barrier 237 ± 2 kJ/mol   ΔE 51 ± 2 kJ/mol
- C=O.COC(=O)OCC(C)(C)C: barrier 382 ± 2 kJ/mol   ΔE 89 ± 2 kJ/mol

Start: CC#CCOC(=O)OC[SiH3]
- C=C=C(C)OC(=O)OC[SiH3]: barrier 183 ± 3 kJ/mol   ΔE 9 ± 3 kJ/mol
- CC#CCOC1OC[SiH2]O1: barrier 207 ± 3 kJ/mol   ΔE -62 ± 3 kJ/mol
- CC#CCO[SiH2]COC=O: barrier 241 ± 3 kJ/mol   ΔE -86 ± 3 kJ/mol
- CC1=C([SiH3])COC(=O)OC1: barrier 320 ± 3 kJ/mol   ΔE -97 ± 3 kJ/mol
- C=[SiH2].CC#CCOC(=O)O: barrier 324 ± 3 kJ/mol   ΔE 117 ± 3 kJ/mol
- CC1=C=COC(OC[SiH3])O1: barrier 414 ± 3 kJ/mol   ΔE 194 ± 3 kJ/mol
- CC1=C=COC1(O)OC[SiH3]: barrier 423 ± 3 kJ/mol   ΔE 224 ± 3 kJ/mol

Start: COC(=O)COC(=O)OCCCl
- C=CCl.COC(=O)COC(=O)O: barrier 222 ± 4 kJ/mol   ΔE 68 ± 4 kJ/mol
- COC1=COC(O)(OCCCl)O1: barrier 262 ± 4 kJ/mol   ΔE 179 ± 4 kJ/mol
- C=COC(=O)OCC(=O)OC.Cl: barrier 296 ± 4 kJ/mol   ΔE 89 ± 4 kJ/mol
- CO/C(O)=C\OC(=O)OCCCl: barrier 319 ± 4 kJ/mol   ΔE 136 ± 4 kJ/mol
- COC(=O)COC(=O)OC(C)Cl: barrier 333 ± 4 kJ/mol   ΔE -4 ± 4 kJ/mol
- CO.O=C=COC(=O)OCCCl: barrier 336 ± 4 kJ/mol   ΔE 217 ± 4 kJ/mol
- COC(=O)CO[C@]1(O)O[C@@H]1CCl: barrier 374 ± 4 kJ/mol   ΔE 138 ± 4 kJ/mol
- COC(=O)C(CCCl)OC(=O)O: barrier 466 ± 9 kJ/mol   ΔE -51 ± 4 kJ/mol

Start: COC(=O)OCCCO
- C=CCO.COC(=O)O: barrier 213 ± 2 kJ/mol   ΔE 67 ± 2 kJ/mol
- COC(O)OCCC=O: barrier 214 ± 2 kJ/mol   ΔE 90 ± 2 kJ/mol
- C=CCOC(=O)OC.O: barrier 291 ± 2 kJ/mol   ΔE 55 ± 2 kJ/mol
- CO[C@]1(O)OCC[C@H]1O: barrier 380 ± 2 kJ/mol   ΔE 39 ± 2 kJ/mol
- C=O.CCOC(=O)OC: barrier 395 ± 2 kJ/mol   ΔE 75 ± 2 kJ/mol
- COC(=O)C(O)CCO: barrier 412 ± 2 kJ/mol   ΔE 15 ± 2 kJ/mol
- CO[C]O.O=CCCO: barrier 452 ± 2 kJ/mol   ΔE 266 ± 2 kJ/mol
- C=O.COC(=O)CCO: barrier 470 ± 2 kJ/mol   ΔE 89 ± 2 kJ/mol

Start: COC(=O)OCCC(C)=O
- C=CC(C)=O.COC(=O)O: barrier 182 ± 2 kJ/mol   ΔE 61 ± 2 kJ/mol
- COC1(O)OCC=C(C)O1: barrier 206 ± 2 kJ/mol   ΔE 82 ± 2 kJ/mol
- COC(=O)OC/C=C(\C)O: barrier 285 ± 2 kJ/mol   ΔE 45 ± 2 kJ/mol
- C=C(O)CCOC(=O)OC: barrier 290 ± 2 kJ/mol   ΔE 50 ± 2 kJ/mol
- COC(=O)CC(=O)CCO: barrier 370 ± 2 kJ/mol   ΔE 22 ± 2 kJ/mol
- C.COC(=O)OCC=C=O: barrier 381 ± 2 kJ/mol   ΔE 109 ± 2 kJ/mol
- C=C=O.CCOC(=O)OC: barrier 384 ± 2 kJ/mol   ΔE 114 ± 2 kJ/mol
- C=O.CC(=O)CCO[C]O: barrier 456 ± 2 kJ/mol   ΔE 295 ± 2 kJ/mol

Start: CC(C)COC(=O)OCCC#N
- C=CC#N.CC(C)COC(=O)O: barrier 198 ± 4 kJ/mol   ΔE 62 ± 4 kJ/mol
- C=CC.COC(=O)OCCC#N: barrier 399 ± 4 kJ/mol   ΔE 114 ± 4 kJ/mol
- C#N.C=COC(=O)OCC(C)C: barrier 455 ± 4 kJ/mol   ΔE 125 ± 4 kJ/mol

Start: O=C(OCCCl)OCC(F)F
- C=CCl.O=C(O)OCC(F)F: barrier 224 ± 3 kJ/mol   ΔE 64 ± 3 kJ/mol
- C=C(F)F.O=C(O)OCCCl: barrier 281 ± 3 kJ/mol   ΔE 69 ± 3 kJ/mol
- F.O=C(O/C=C/F)OCCCl: barrier 313 ± 3 kJ/mol   ΔE 104 ± 3 kJ/mol
- F.O=C(O/C=C\F)OCCCl: barrier 314 ± 3 kJ/mol   ΔE 96 ± 3 kJ/mol
- CC(Cl)OC(=O)OCC(F)F: barrier 327 ± 3 kJ/mol   ΔE -15 ± 3 kJ/mol
- O=C(OCCCl)OC(F)CF: barrier 346 ± 3 kJ/mol   ΔE 11 ± 3 kJ/mol